Partners for BrCc1ccco1: lowest calculated barriers found (gas phase, no zero-point energy; relative to separate molecules; ±0.7 kcal/mol)

| partner | products | barrier (kcal/mol) | reaction energy (kcal/mol) |
|---|---|---|---|
| furan | BrCC1=C[C@@H]2[C@H](O1)[C@@H]1C=C[C@H]2O1 | 30 | +2 |
| nitrone | CN(CBr)OCc1ccco1 | 31 | -13 |
| vinyl alcohol | O=CCC1(CBr)CC=CO1 | 34 | -16 |
| methanethiol | CSC1(CBr)C=CCO1 | 36 | -4 |
| hydrogen sulfide | SC1(CBr)C=CCO1 | 36 | -1 |
| silane | [SiH3]C1(CBr)C=CCO1 | 37 | -6 |